Computed reactions, easiest found (gas phase, electronic energies; products apart; closed-shell steps only)

Reactions of CC(=S)[C@@]1(S)C[C@H]1CCl

| product | barrier (kJ/mol) | reaction energy (kJ/mol) | kind |
|---|---|---|---|
| CC(=S)C(=S)CCCCl | 255 ± 3 | -35 ± 3 |  |
| CC(=S)C(=S)C(C)CCl | 262 ± 3 | -40 ± 3 |  |


Reactions of C=CC#CC(=C)SC

| product | barrier (kJ/mol) | reaction energy (kJ/mol) | kind |
|---|---|---|---|
| C=C=C=CC=C.C=S | 208 ± 2 | 148 ± 2 |  |
| C=C=C=C=C=C.CS | 320 ± 2 | 206 ± 3 | loss of methanethiol |
| CSC1=C=C=CCC1 | 332 ± 9 | 126 ± 2 | ring closure (ring of 6) |
| CC=C=C1C=C1SC | 367 ± 3 | 147 ± 2 |  |


Reactions of COC(C)(N)ONCN

| product | barrier (kJ/mol) | reaction energy (kJ/mol) | kind |
|---|---|---|---|
| COC(C)=N.NCNO | 204 ± 3 | 33 ± 3 |  |
| COC(C)(N)O.N=CN | 245 ± 3 | -138 ± 3 |  |


Reactions of CC(C(=O)F)C(C)(C)C

| product | barrier (kJ/mol) | reaction energy (kJ/mol) | kind |
|---|---|---|---|
| CC(=C=O)C(C)(C)C.F | 249 ± 3 | 130 ± 3 | loss of hydrogen fluoride |
| C/C=C(/O)F.C=C(C)C | 270 ± 3 | 193 ± 3 |  |
| CC1C(=O)CC1(C)C.F | 317 ± 3 | 114 ± 3 | loss of hydrogen fluoride |
| C/C(=C(\O)F)C(C)(C)C | 343 ± 3 | 108 ± 3 | [1,3] hydrogen shift |
| CC(F)C(C)(C)C.[C-]#[O+] | 369 ± 3 | 67 ± 3 | loss of carbon monoxide |
| C=CC(C)(C)C.O[C]F | 369 ± 3 | 314 ± 3 |  |
| C=C(C)C.CCC(=O)F | 399 ± 3 | 89 ± 3 |  |
| C[C@@H]1O[C@@]1(F)C(C)(C)C | 419 ± 9 | 121 ± 3 |  |
| C.CC(C)=C(C)C(=O)F | 423 ± 3 | 76 ± 3 | loss of methane |


Reactions of C1=CNCCC1

| product | barrier (kJ/mol) | reaction energy (kJ/mol) | kind |
|---|---|---|---|
| C=C.C=CC=N | 256 ± 2 | 157 ± 2 | retro-[4+2] cycloaddition |
| C=CCCC=N | 339 ± 2 | 60 ± 2 |  |
| C=CC/C=C\N | 340 ± 2 | 64 ± 2 |  |
| C1=CN=CCC1.[H][H] | 406 ± 9 | 133 ± 2 | loss of hydrogen |
| C=N/C=C\CC | 445 ± 2 | 72 ± 2 |  |


Reactions of C=C=C=N[C@@](C)(Cl)[C@@H](C)CO

| product | barrier (kJ/mol) | reaction energy (kJ/mol) | kind |
|---|---|---|---|
| C=CC1=N[C@@](C)(Cl)[C@@H](C)CO1 | 177 ± 3 | -199 ± 3 |  |
| C=C=CN1OC[C@H](C)[C@]1(C)Cl | 323 ± 9 | 83 ± 3 |  |